Isomers by computed energy, kcal/mol (gas phase, no zero-point energy; best shapes found; from a machine-learned potential, ±0.7 kcal/mol)

| isomer | energy |
|---|---|
| C=C1CC(C)CCC1(Br)Br | 0.0 |
| C=C(C)C(Br)(Br)C/C=C/C | 21.8 |
| C=CCCC(Br)(Br)C(=C)C | 23.9 |
| C=CC(C)CC(C)=C(Br)Br | 24.0 |
| BrC1(Br)CC[C@@H]2CC[C@@H]1C2 | 70.6 |

| isomer | energy |
|---|---|
| O=CNC/C=C/c1cccs1 | 0.0 |
| C=C/C=C1\SC=CC1NC=O | 17.0 |
| C=CC(OC=N)c1cccs1 | 20.0 |
| C=CC1=C2SC=CC2NCO1 | 30.7 |
| C=C/C(OC=N)=C1/C=CCS1 | 31.0 |